[1,4] hydrogen shift, calculated (gas phase, electronic energies; closed-shell steps only)

barrier, reaction energy in eV
C=C(N)[C@H](O)C[C@H](C)Cl>>CC(=[NH2+])[C@H]([O-])C[C@H](C)Cl  2.02 ± 0.03  1.71 ± 0.03
N#CCN1C=CC=CC1>>N#C[CH-][N+]1=CC=CCC1  2.71 ± 0.09  0.60 ± 0.03
C/C=C1/CCO1>>CCC1=[O+][CH-]C1  3.65 ± 0.01  2.23 ± 0.01
C=CN1C=CC=CC1>>C[CH-][n+]1ccccc1  3.10 ± 0.02  0.29 ± 0.02
C=CCN1C=CC=CC1>>C=C[CH-][N+]1=CC=CCC1  2.77 ± 0.09  0.67 ± 0.03
F[Si]1(F)C=CSC1=S>>F[Si]1(F)C=[C-][S+]=C1S  4.17 ± 0.02  2.57 ± 0.09